[1,3] hydrogen shift, calculated (gas phase, electronic energies; closed-shell steps only; machine-learned potential, ±0.6 kcal/mol)

barrier, reaction energy in kcal/mol
- C/C(P)=C(\O)NS → CC(P)C(=O)NS: 50.7, -16.8
- CC(C)[SiH](Cl)CN → CC(C)[Si-](Cl)C[NH3+]: 56.3, 43.9
- CO/C(C(O)=C=N)=C(\C)N → CO/C(C(=O)C=N)=C(\C)N: 37.2, -29.9
- COC(C)/C(N)=N\P → COC(C)C(=N)NP: 43.3, -1.9
- COC/C(N)=C(/N)O → COCC(N)C(N)=O: 47.5, -22.1
- CCCC(=O)C(C)(O)Br → CC/C=C(\O)C(C)(O)Br: 75.7, 13.7